Calculated reaction energies (electronic energies, gas phase; reactants and products apart; closed-shell steps only; machine-learned potential)

# C[C@@H]1O[C@H](O)[C@](C)(F)[C@H]1C
→ C[C@H](O)[C@H](C)[C@@](C)(F)C=O: ΔE = +44 ± 3 kJ/mol

# C[C@@]12CC(=C[C@@]1(C)Cl)O2
→ C[C@]12C[C@H]([C]O1)[C@@]2(C)Cl: ΔE = -102 ± 3 kJ/mol
→ C=C1C=C(C)C(C)(Cl)O1: ΔE = -376 ± 3 kJ/mol
→ CC1=CC(=O)CC1(C)Cl: ΔE = -438 ± 3 kJ/mol
→ Cc1cc(CCl)oc1C: ΔE = -406 ± 3 kJ/mol

# C/C(C(F)=S)=C1\CS1
→ C=C1SSC(F)=C1C: ΔE = -62 ± 2 kJ/mol

# CC(C)C(=O)C1=NNCC1C
→ CC1[C]N(C(=O)C(C)C)NC1: ΔE = +160 ± 3 kJ/mol
→ C=[NH+][N-]/C(=C/C)C(=O)C(C)C: ΔE = +179 ± 3 kJ/mol
→ CC(C)=C(N=N)C(=O)C(C)C: ΔE = +99 ± 3 kJ/mol
→ CC(C)/C([O-])=C1\N[NH+]=CC1C: ΔE = +234 ± 9 kJ/mol

# CB(N)N[SH+][BH-](C)CN
→ CB(N)N.CB(S)CN: ΔE = -128 ± 3 kJ/mol

# C=NCC(=S)Cl.CC1C=CC=N1
→ C[C@@H]1N=CC[C@@H]1C/N=C/C(=S)Cl: ΔE = -102 ± 4 kJ/mol

# C#CCOC(C)(C)C
→ C#CCO.C=C(C)C: ΔE = +70 ± 1 kJ/mol
→ C=C1COC(C)(C)C1: ΔE = -145 ± 1 kJ/mol
→ CC(C)(C)OC1=CC1: ΔE = +53 ± 1 kJ/mol
→ C#CC=O.CC(C)C: ΔE = +35 ± 1 kJ/mol

# C=CC1(C=C)OCC1(C)O
→ C=C/C(=C/C)OCC(=C)O: ΔE = -23 ± 2 kJ/mol
→ C=C/C(=C\C)OCC(C)=O: ΔE = -61 ± 2 kJ/mol
→ C=C(C)O.C=CC(=O)C=C: ΔE = -8 ± 2 kJ/mol
→ C=C[C@@]12CCO[C@]1(C)CO2: ΔE = -60 ± 2 kJ/mol
→ C=C=C(C=C)C(C)(O)CO: ΔE = +14 ± 2 kJ/mol
→ C=CC(C=C)(OC)C(C)=O: ΔE = -27 ± 2 kJ/mol

# C[C@@]1(N)C[C@@](CO)(NO)CN1
→ CC1=CC(CO)(NO)CN1.N: ΔE = +63 ± 3 kJ/mol
→ CC1(N)CN=C(CO)CN1.O: ΔE = -102 ± 3 kJ/mol
→ CC(=N)CC(CN)(CO)NO: ΔE = +37 ± 3 kJ/mol
→ CC(C)(N)NC/C(CO)=N/O: ΔE = +29 ± 3 kJ/mol

# BNC1N=C(N=C)N=C1O
→ BNc1[nH]c(N=C)nc1O: ΔE = -47 ± 3 kJ/mol
→ BNC1(O)C=NC(N=C)=N1: ΔE = +40 ± 3 kJ/mol
→ C=NC1=N[C@@H](O)[C@@H]2NBN12: ΔE = -12 ± 3 kJ/mol
→ [BH2-]=NC1[NH+]=C(N=C)N=C1O: ΔE = +176 ± 3 kJ/mol
→ BNC/N=C(/N=C)N=C=O: ΔE = +2 ± 3 kJ/mol
→ BNC1=N/C(=N\C)N=C1O: ΔE = -42 ± 3 kJ/mol

# C/C=C(\BC(C)C)C(C)CN
→ C/C(=C/C(C)BC(C)C)CN: ΔE = +1 ± 3 kJ/mol
→ C=C(C)/C(BC(C)C)=C/C.N: ΔE = +46 ± 3 kJ/mol
→ C/C=C/BC(C)C.C=CCN: ΔE = +94 ± 3 kJ/mol
→ C/C=C(\BC(C)C)CC.C=N: ΔE = +89 ± 3 kJ/mol

# C[C@@H]1C[C@](C)([SiH3])N(C)O1
→ C/N=C(/C)CC(C)O[SiH3]: ΔE = -217 ± 3 kJ/mol
→ C=N[C@@](C)([SiH3])C[C@@H](C)O: ΔE = -96 ± 3 kJ/mol
→ CN1O[C@@H]2C[SiH2][C@@]1(C)C2.[H][H]: ΔE = +77 ± 3 kJ/mol
→ C/N=C(/[SiH3])CC(C)OC: ΔE = -55 ± 3 kJ/mol